Loss of hydrogen fluoride, calculated (electronic energies, gas phase; products apart; closed-shell steps only; ±3 kJ/mol)

(barrier, reaction energy; kJ/mol)
- C=CC#CC(F)(S)CC#N → C=CC#CC(=S)CC#N.F: 196, 24
- O=C(O)C(O)(O)CC(F)F → F.O=C(O)C(O)(O)/C=C/F: 283, 90
- CCC(O)(F)C(C)=O → CCC(=O)C(C)=O.F: 193, 49
- C=C(C)C(O)(O)CC(F)(F)F → C=C(C)C(O)(O)C=C(F)F.F: 322, 139
- CC/C(S)=C/CF → C=CC(=S)CC.F: 133, 28
- O=CC(Br)=C=CC(F)S → F.O=CC(Br)=C=CC=S: 193, 37
- C[Si](C)(C)CC(O)(O)F → C[Si](C)(C)CC(=O)O.F: 125, -16
- N=C1OCCOC1(F)CBr → F.N=C1OCCO/C1=C\Br: 219, 74
- OCCC(O)(O)CC(F)F → F.OCCC(O)(O)/C=C/F: 264, 97
- C[C@@](F)(CN)[C@H](CBr)OCBr → C/C(=C/N)C(CBr)OCBr.F: 248, 40